Computed activation energies (electronic energies, gas phase; closed-shell steps only)

reaction, barrier (eV)
Br/C=N/COc1ccccc1>>C=N[C@H](Br)[C@@H]1C=CC=CC1=O,1.93 ± 0.03
CN(C)C/N=C\c1ccc(N)cc1>>CN(C)C/N=C\C1=CCC(=N)C=C1,3.90 ± 0.10
C[Si](C)(C)/C=N/CC(=O)O>>C=C(O)O.C[Si](C)(C)C#N,2.03 ± 0.03
C[Si](C)(C)/C=N/CC(=O)O>>C=NC[Si](C)(C)C.O=C=O,2.25 ± 0.03
C[Si](C)(C)/C=N/CC(=O)O>>C[Si](C)(C)/C=N/C=C(O)O,3.06 ± 0.03
C[Si](C)(C)/C=N/CC(=O)O>>C[Si](C)(C)/C=N/C=C=O.O,3.32 ± 0.03
C[Si](C)(C)/C=N/CC(=O)O>>C[Si](C)(C)[C@H]1N=C[C@H](O)O1,3.35 ± 0.03
C[Si](C)(C)/C=N/CC(=O)O>>C/N=C/[Si](C)(C)C.O=C=O,3.36 ± 0.03
C[Si](C)(C)/C=N/CC(=O)O>>[C-]#[N+]CC(=O)O[Si](C)(C)C.[H][H],4.11 ± 0.03
CC/C=N\CS(C)=O>>CC/C=N\[CH-][S+](C)O,2.03 ± 0.02
CC/C=N\CS(C)=O>>[CH2-][S+](O)C/N=C\CC,2.27 ± 0.02
CC/C=N\CS(C)=O>>C.CC/C=N\C=S=O,2.83 ± 0.09
CC/C=N\CS(C)=O>>C.C=C/N=C/S(C)=O,3.70 ± 0.02